Loss of methane, calculated (gas phase, electronic energies; products apart; closed-shell steps only; machine-learned potential)

(barrier, reaction energy; kcal/mol)
CCC(CC)=NOC>>C.C/C=C(\CC)N=O  79 ± 1  22 ± 1
C=C1CNC(C)(CONC)C1>>C.C=C1CN=C(CONC)C1  93 ± 2  13 ± 1
C/C=C/CCC(C)(C)O>>C.C/C=C/CCC(C)=O  89 ± 1  8 ± 1
COC[C@@H](C)[C@](C)(S)OC>>C.COCC(C)C(=S)OC  84 ± 1  2 ± 1
CC/C(CO)=N\S>>C.C=C(CO)N=S  77 ± 1  39 ± 2
CC(=O)NCCS>>C.O=C=NCCS  87 ± 1  17 ± 1
CC(=S)NC(=O)C=C=O>>C.O=C=CC(=O)N=C=S  91 ± 1  15 ± 1
C/C=C(/OC)[SiH2]OC>>C.C/C=C1/OCO[SiH2]1  98 ± 1  -3 ± 1
CC(=O)CCCC(C)(O)CS>>C.CC(=O)CCCC(=O)CS  89 ± 1  11 ± 1
C[SiH2]/C(S)=C(/C)N>>C.C[SiH2]C(S)=C=N  103 ± 1  26 ± 1
CC(=O)NCC(N)=S>>C.NC(=S)CN=C=O  90 ± 1  19 ± 1
CC1=CCN=C(F)N(C)C1=O>>C.Cc1ccnc(F)nc1=O  87 ± 1  16 ± 1
C/N=C(/CC(=S)Cl)NC>>C.C=NC(=N)CC(=S)Cl  76 ± 1  13 ± 1
CCN(C)/C(C[SiH2]O)=N\C>>C.C=N/C(C[SiH2]O)=N/CC  75 ± 1  13 ± 1
CC(C)(O)[C@@H]1C[C@](C)(S)O1>>C.CC(C)(O)C1CC(=S)O1  89 ± 2  9 ± 1